Loss of isocyanic acid: 6 computed examples (gas phase, electronic energies; reactants and products apart; closed-shell steps only; from a machine-learned potential, ±0.7 kcal/mol)

(barrier, reaction energy; kcal/mol)
N#COC(N)=O.S/C=N/C=C\Cl>>N#CO.N=C=O.S/C=N/C=C\Cl  21  15
C1=N[C@H]2N[C@H]2N1.NC(=O)N1N=CS1>>C1=NNS1.C1=N[C@H]2N[C@H]2N1.N=C=O  45  22
N=C(O)C(P)C#CPN>>N=C=O.NPC=C=CP  49  6
NC(=O)/C=C/O>>C=CO.N=C=O  72  19
O=C=NNCBr>>N=C=O.N=CBr  73  -18
CCNC(=O)/N=C(\C)OC>>CC/N=C(/C)OC.N=C=O  108  26